Calculated reaction energies (gas phase, no zero-point energy; relative to separate molecules; products apart, ions in contact; closed-shell steps only)

**C=C(CF)/C(C)=N/C**

| product | reaction energy (kcal/mol) | kind |
|---|---|---|
| CC1=C(CF)CN1C | 16.5 ± 0.6 | ring closure (ring of 4) |


**CCC1CCC(C)=C1F**

| product | reaction energy (kcal/mol) | kind |
|---|---|---|
| C=C.CC1CCC=C1F | 29.6 ± 0.6 | loss of ethylene |
| C[C@@H]1CC[C@H]2CC[C@]21F | 4.0 ± 0.6 |  |
| C/C=C\CC/C(C)=C/F | 20.4 ± 0.6 |  |
| CCC1=C=C(C)CC1.F | 70.6 ± 0.6 | loss of hydrogen fluoride |


**CNC(C)[SiH2]C=N**

| product | reaction energy (kcal/mol) | kind |
|---|---|---|
| [CH]N[SiH2]C(C)NC | 23.4 ± 0.5 | [1,2] shift of a group |
| C[C@@H]1[SiH2][C@@H](N)N1C | 2.8 ± 0.5 |  |
| CC[SiH](C=N)NC | -29.5 ± 0.5 |  |
| C/C=N\C.N=C[SiH3] | 22.8 ± 0.5 |  |
| C#N.CC1[SiH-][NH+]1C.[H][H] | 50.1 ± 0.5 |  |
| C=N.CC1[SiH2]N1C | 26.9 ± 0.5 |  |


**NCC(CS)CC=S**

| product | reaction energy (kcal/mol) | kind |
|---|---|---|
| [S-][C@@H]1C[C@H](CS)C[NH2+]1 | 5.5 ± 0.6 | ring closure (ring of 5) |
| NC[C@@H]1CS[C@@H](S)C1 | -17.8 ± 0.6 |  |
| NC[C@@H]1CS[C@H](S)C1 | -17.6 ± 0.6 |  |
| SCC1CCSNC1 | -8.0 ± 0.6 |  |
| NCC(/C=C\S)CS | 0.8 ± 0.6 | [1,3] hydrogen shift |
| C=C(CN)CC=S.S | 19.0 ± 0.6 | loss of hydrogen sulfide |
| CC(CN)CSC=S | -5.7 ± 0.6 |  |


**C=COOF.N[SiH2]NCO**

| product | reaction energy (kcal/mol) | kind |
|---|---|---|
| C=CO[O-].F.N/[SiH]=[NH+]\CO | -16.7 ± 2.1 | loss of hydrogen fluoride |
| CC(OCN[SiH2]N)OOF | -28.0 ± 0.7 | addition |


**C/N=C1/CC(C)C=C1O**

| product | reaction energy (kcal/mol) | kind |
|---|---|---|
| C/N=C1/CC(C)CC1=O | -7.3 ± 0.6 | [1,3] hydrogen shift |
| C=NC1=C(O)CC(C)C1 | -4.0 ± 0.6 | [1,5] hydrogen shift |
| CNC1=C(O)C=C(C)C1 | 1.9 ± 0.6 | [1,5] hydrogen shift |


**CCC(=C=NS)C1(Cl)CCC1**

| product | reaction energy (kcal/mol) | kind |
|---|---|---|
| CCC(=C=[NH+][S-])C1(Cl)CCC1 | 17.7 ± 0.8 | [1,2] hydrogen shift |
| CCC1=C(Cl)CCC/C1=N\S | -41.8 ± 0.8 | [1,3] shift of a group |


**N/C=C/C1=C(N)CC1**

| product | reaction energy (kcal/mol) | kind |
|---|---|---|
| N=C1CC/C1=C/CN | 4.6 ± 0.6 | [1,5] hydrogen shift |
| CCC(=C=N)/C=C/N | 2.7 ± 0.6 |  |


**CCN(C#N)CN**

| product | reaction energy (kcal/mol) | kind |
|---|---|---|
| C=N.CCN=C=N | 24.3 ± 0.5 |  |
| C=N.CCNC#N | 20.4 ± 0.5 |  |
| CCN=C=NCN | 6.1 ± 0.5 | [1,3] shift of a group |
| C=C.N=C=NCN | 25.8 ± 0.5 | loss of ethylene |
| C=NCC.N#CN | 17.6 ± 0.5 |  |


**CC/N=C(/C)O.SC1=COCC1**

| product | reaction energy (kcal/mol) | kind |
|---|---|---|
| CCN([C@@H](C)O)[C@H]1OCCC1=S | -7.2 ± 0.8 | addition |


**Cn1[c-][n+](C)cc1CC#N**

| product | reaction energy (kcal/mol) | kind |
|---|---|---|
| Cc1ncc(CC#N)n1C | -34.5 ± 0.7 | [1,2] shift of a group |
| C/N=C1\C(CC#N)=CN1C | 21.4 ± 0.7 | [1,2] shift of a group |


**C/C=N/C#CN1OC1C**

| product | reaction energy (kcal/mol) | kind |
|---|---|---|
| C/C=N/[C]C#N.CC=O | -40.4 ± 0.7 | retro-[2+1] cycloaddition |